Calculated reactions, lowest barriers found (gas phase, electronic energies; products apart; closed-shell steps only; machine-learned potential)

**CCO[C@]1(CC)P[C@H]1C**
* CCO/C(CC)=C(/C)P, activation energy 227 ± 9 kJ/mol; ΔE 7 ± 3 kJ/mol
* C=CC(P)(CC)OCC, activation energy 285 ± 9 kJ/mol; ΔE 36 ± 3 kJ/mol
* CCOP1[C@@H](C)[C@@H]1CC, activation energy 323 ± 3 kJ/mol; ΔE -71 ± 3 kJ/mol

---

**O=N/C(CO)=N\NSS**
* OCC(=N/O)/N=N/SS, activation energy 28 ± 9 kJ/mol; ΔE -52 ± 9 kJ/mol
* O=NC(CO)N1NS1=S, activation energy 161 ± 9 kJ/mol; ΔE 111 ± 9 kJ/mol

---

**N#CC#CCN=O**
* C=C=C(C#N)N=O, activation energy 103 ± 9 kJ/mol; ΔE -6 ± 2 kJ/mol
* N#Cc1ccno1, activation energy 163 ± 2 kJ/mol; ΔE -246 ± 2 kJ/mol
* N#CC1=C=CNO1, activation energy 208 ± 2 kJ/mol; ΔE 8 ± 2 kJ/mol
* N#CC#C/C=N/O, activation energy 239 ± 2 kJ/mol; ΔE -74 ± 2 kJ/mol

---

**C/C=C/C1(O)CN=N1**
* C=C(O)/C=C/C.N#N, activation energy 96 ± 9 kJ/mol; ΔE -260 ± 2 kJ/mol
* C=N/N=C(O)\C=C\C, activation energy 105 ± 2 kJ/mol; ΔE -98 ± 2 kJ/mol
* C=C[C@H]1N2NC[C@@]12O, activation energy 268 ± 2 kJ/mol; ΔE 86 ± 2 kJ/mol

---

**CC1CC=C=C(S)C1=S**
* CC1CC=CC(=S)C1=S, activation energy 117 ± 9 kJ/mol; ΔE -170 ± 3 kJ/mol

---

**C[C@H]1N[C@@H]2C(=S)[C@@H]2N1C**
* CC1NC=C([S-])C=[N+]1C, activation energy 15 ± 3 kJ/mol; ΔE -72 ± 3 kJ/mol
* CC1[NH+]=C=C([S-])CN1C, activation energy 196 ± 3 kJ/mol; ΔE 16 ± 3 kJ/mol

---

**C#CC(C)(C)C(C)OON=C**
* C#CC(C)(C)C(C)=O.CN=O, activation energy 122 ± 3 kJ/mol; ΔE -160 ± 3 kJ/mol

---

**C/N=C1/O[C@H](F)[C@]1(N)F**
* C/N=C1/OC(F)C1=N.F, activation energy 239 ± 3 kJ/mol; ΔE 68 ± 3 kJ/mol
* CN=C=O.N/C(F)=C/F, activation energy 243 ± 3 kJ/mol; ΔE 20 ± 3 kJ/mol